Computed reactions, easiest found (gas phase, no zero-point energy; closed-shell steps only; from a machine-learned potential)

reaction, barrier, reaction energy (kcal/mol)
C=C1[C@@H](N)C=C[C@H]1S -> C=C1[C@H]2C[C@H](S2)[C@@H]1N | 57.7 ± 2.1 | +5.3 ± 0.6
C=C1[C@@H](N)C=C[C@H]1S -> C=CC(S)C(=C)C=N | 104.2 ± 0.6 | +11.7 ± 0.6